Isomers by computed energy, kcal/mol (gas phase, electronic energies; best shapes found; ±0.6 kcal/mol)

C=C1CCP(C)(=O)C1  0.0
C=C=CCP(C)(C)=O  26.2
C#CCCP(C)(C)=O  27.8
C=C1CCP(=C)(C)O1  40.4
C=P1(C)CCC=CO1  41.0
CP1(C)=CCC=CO1  49.5
CP1(C)=C(C=O)CC1  54.0
C#CCCP(=C)(C)O  64.3
C[PH]1(C)CC=C=CO1  95.1

O=C[C@H]1OCCC[C@@H]1O  0.0
C[C@@H]1C[C@H](O)[C@@H](C=O)O1  2.5
C=CC[C@H](O)[C@H](O)C=O  10.6
C=CCC(O)/C(O)=C\O  19.8